Isomers, calculated energies in eV (gas phase, electronic energies; best shapes found; machine-learned potential, ±0.03 eV)

isomer,energy
C/C=C\C1=C(Cl)CCS1,0.00
C/C=C/C=C(\Cl)CC=S,0.70
C/C=C\C=C(/Cl)CC=S,0.75
CC1C=C=C(Cl)CCS1,1.16
C=CC=C=C(Cl)CCS,1.40
C=CC(Cl)=C=CC(C)S,1.41